Computed reactions and their energies (electronic energies, gas phase; relative to separate molecules; machine-learned potential, ±0.8 kcal/mol)

Start: C#N.C=C(C)c1ccccc1

| product | reaction energy (kcal/mol) |
|---|---|
| C=C(CC=N)c1ccccc1 | -8.0 |
| CC1=C2C=CC=CC2N=CC1 | 3.8 |
| CC1=C2C=CC=CC2C=NC1 | 4.6 |
| C=C(C)[C@@]12C=C[C@@H](C=C1)N=C2 | 26.8 |
| CC(C)=C1C=CC=CC1C#N | 3.6 |
| C=C(C)[C@@H]1C=C[C@@H](C#N)C=C1 | 10.6 |

Start: C=CC(=C)C.FC(F)c1ccccc1

| product | reaction energy (kcal/mol) |
|---|---|
| C=C[C@]1(C)C[C@@H]2C=C[C@H]1C(C(F)F)=C2 | 5.2 |
| CC1=CC[C@]2(C(F)F)C=CC=C[C@@H]2C1 | -10.8 |
| CC1=CC[C@H]2C=CC=C(C(F)F)[C@H]2C1 | -11.1 |
| CC1=CC[C@H]2C=CC(C(F)F)=C[C@H]2C1 | -9.4 |